Partners for NCCN: lowest calculated barriers found (gas phase, no zero-point energy; reactants and products apart; closed-shell steps only; machine-learned potential)

- dimethylborane → CB(C)C(N)CN.[H][H] (barrier 144 ± 2 kJ/mol, reaction energy 18 ± 2 kJ/mol)
- cyclopentadiene → NCCNC1C=CCC1 (barrier 177 ± 3 kJ/mol, reaction energy -58 ± 3 kJ/mol)
- methyl vinyl ether → COC(C)NCCN (barrier 209 ± 2 kJ/mol, reaction energy -94 ± 2 kJ/mol)
- isoprene → C=CC(C)CNCCN (barrier 211 ± 3 kJ/mol, reaction energy -52 ± 3 kJ/mol)
- methanethiol → CSCCN.N (barrier 291 ± 2 kJ/mol, reaction energy -36 ± 2 kJ/mol)
- hydrazine → N.NCCNN (barrier 361 ± 9 kJ/mol, reaction energy -24 ± 2 kJ/mol)